Isomers, calculated energies in kJ/mol (electronic energies, gas phase; best shapes found; from a machine-learned potential)

C=CCCC(=O)Cl  0
C=CCC(=O)CCl  39 ± 2
C=CCC(Cl)C=O  54 ± 2
C=C/C=C/C(O)Cl  65 ± 2
C=CC[C@H]1O[C@H]1Cl  135 ± 2

---

BN1C(=C)C1OC  0
BCOC1NC1=C  99 ± 2
OC[BH2-]CC1=[N+]=C1  185 ± 2

---

O=C(CCl)OC(F)(F)F  0
O=C(Cl)COC(F)(F)F  18 ± 3
O=CC(Cl)OC(F)(F)F  72 ± 3
FC(F)(F)O[C@H]1O[C@H]1Cl  140 ± 3

---

COC(=O)CCC(C)=O  0
CC(=O)CC(C)OC=O  12 ± 2
COC(C=O)CC(C)=O  118 ± 2
COC(O)/C=C/C(C)=O  125 ± 2
COC(O)/C=C\C(C)=O  128 ± 2
CO[C@H]1O[C@@H]1CC(C)=O  183 ± 2
C=C(C)OC(C=O)OC  189 ± 2

---

CC(C)CC(=O)c1cccs1  0
CC(C)C(C=O)c1cccs1  38 ± 3
CC(C)=CC(O)c1cccs1  77 ± 3
CC(C)[C@H]1O[C@H]1c1cccs1  114 ± 3

---

O=C(S)CCF  0
O=CC(S)CF  51 ± 2
OC(C=S)CF  76 ± 2
OC(S)/C=C/F  91 ± 2
F[C@H]1CO[C@@H]1S  125 ± 2
FC[C@H]1O[C@@H]1S  138 ± 2

---

CC(C)CC(=O)CCO  0
CC(C)=CC(O)CCO  68 ± 2
CC(C)C(O)/C=C\CO  82 ± 2
CC(C)[C@H]1O[C@@H]1CCO  105 ± 2

---

C=CCC(=O)S(C)(=O)=O  0
C[C@@H]1CS(=O)(=O)[C@@H]2O[C@H]12  12 ± 3
O=S1(=O)CCC[C@H]2O[C@H]21  13 ± 3
C=C[C@H]1O[C@H]1S(C)(=O)=O  98 ± 3
C=S1(=O)OC(C)C2OC21  236 ± 3
C=S1(=O)OCCC2OC21  247 ± 3
CS1(=O)(O)C=CC2OC21  294 ± 3
C=CC1OC1=S(C)(=O)O  333 ± 3

---

C[C@H]1CC[C@H](F)C1  0
C=C(F)CC(C)C  58 ± 2
CC(C)C/C=C\F  73 ± 2

---

COC(C)C1=NCCN1C=O  0
COC(C)C1=NCCNC1=O  2 ± 3
COC(C)C1=NCCN=C1O  46 ± 3
C=NC(=O)/C(=N\C)C(C)OC  134 ± 3
C=NC(=O)[C@H](N=C)[C@@H](C)OC  139 ± 3
COC(C)C1=C([O-])[NH2+]CC=N1  164 ± 3
COC(C)[C]N1CCNC1=O  178 ± 3